Isomers by computed energy, kcal/mol (gas phase, no zero-point energy; best shapes found; ±0.7 kcal/mol)

CC(=O)c1cc(Br)no1  0
O=CCc1cc(Br)no1  6
Brc1cc(C2CO2)on1  29
BrC1=C/C(=C2/CO2)ON1  71

COC(=O)c1cc(CN)no1  0
COC(=O)C(=O)C=C=NCN  0
COC(=O)/C([O-])=C/C(=N)C=[NH2+]  32

COCSC(=C=C=O)N=C=O  0
COCSC1=NC(=O)C1=C=O  9
COCOC#CC(=S)N=C=O  20

C=CC(C)c1cc(N)on1  0
Nc1cc(C2CCC2)no1  4
N=C1CC(C2CCC2)=NO1  12
N=c1cc(C2CCC2)[nH]o1  21